Computed reactant, transition state and product (electronic energies, gas phase; from a machine-learned potential, ±0.6 kcal/mol)

C=NNC(O)C1CC1 → CN=N.O=CC1CC1

Reactant (Å):
C -0.3 -2.2 -2.2
N -0.2 -0.9 -2.4
N 0.3 -0.1 -1.4
C 0.1 -0.4 -0.0
O -1.2 -0.6 0.4
C 0.7 0.7 0.8
C 0.2 1.0 2.2
C -0.1 2.0 1.0
H -0.1 -2.6 -1.2
H -0.6 -2.8 -3.0
H -0.0 0.9 -1.6
H 0.7 -1.3 0.2
H -1.6 -1.2 -0.2
H 1.8 0.8 0.6
H -0.6 0.4 2.5
H 0.9 1.3 2.9
H 0.4 2.9 1.0
H -1.1 2.0 0.6

Transition state (Å), 39.7 kcal/mol above it:
C -0.7 -1.9 -1.9
N -0.2 -0.7 -2.3
N 0.5 -0.2 -1.4
C 0.3 -0.5 0.2
O -1.0 -0.8 0.3
C 0.7 0.7 0.9
C 0.1 1.1 2.2
C -0.2 1.9 0.9
H -0.0 -2.6 -1.4
H -1.3 -2.4 -2.7
H 0.8 0.8 -1.6
H 1.0 -1.3 0.4
H -1.3 -1.6 -0.9
H 1.8 1.0 0.7
H -0.7 0.4 2.5
H 0.7 1.6 2.9
H 0.2 2.9 0.8
H -1.2 1.7 0.5

Product (Å), at 9.6 kcal/mol:
C -0.9 -1.6 -2.2
N -0.5 -0.2 -2.4
N 0.7 -0.1 -2.0
C 0.3 -0.9 1.0
O -0.9 -1.2 1.0
C 0.8 0.5 1.3
C 0.1 1.2 2.4
C -0.1 1.6 1.0
H -0.1 -2.3 -1.9
H -1.3 -1.9 -3.2
H 0.9 0.9 -2.1
H 1.1 -1.6 0.7
H -1.7 -1.6 -1.5
H 1.9 0.6 1.2
H -0.8 0.7 2.8
H 0.7 1.8 3.0
H 0.4 2.5 0.6
H -1.0 1.4 0.5

Bond lengths, start to saddle to product (Å; atoms in order): N3-C4 1.44, 1.60, 3.06; O5-H13 0.96, 1.43, 2.63; C1-H13 2.51, 1.23, 1.09


CC(CO)C(=C=O)CBr → CC1COC(O)=C1CBr

Reactant (Å):
C 0.5 1.6 0.5
C -0.1 0.5 -0.4
C 0.9 0.1 -1.5
O 0.3 -0.8 -2.3
C -0.6 -0.7 0.4
C -0.3 -1.9 0.0
O -0.0 -3.0 -0.2
C -1.4 -0.5 1.6
Br -0.5 -0.2 3.3
H 0.8 2.5 -0.1
H -0.2 1.9 1.3
H 1.4 1.2 1.0
H -1.0 0.9 -0.9
H 1.2 1.0 -2.0
H 1.8 -0.3 -1.0
H 1.0 -1.2 -2.9
H -2.0 -1.4 1.8
H -2.1 0.3 1.5

Transition state (Å), 39.8 kcal/mol above it:
C 0.3 1.8 0.5
C -0.2 0.7 -0.4
C 0.8 0.3 -1.4
O 0.4 -1.1 -1.8
C -0.6 -0.6 0.2
C -0.2 -1.6 -0.5
O 0.0 -2.8 -0.6
C -1.2 -0.7 1.6
Br 0.1 -0.5 3.1
H 0.6 2.7 -0.1
H -0.4 2.1 1.2
H 1.2 1.5 1.0
H -1.1 1.1 -1.0
H 0.9 0.8 -2.4
H 1.8 0.2 -1.0
H 0.7 -2.2 -1.7
H -1.6 -1.7 1.7
H -1.9 0.1 1.8

Product (Å), at -12.3 kcal/mol:
C 0.4 1.9 0.5
C -0.2 0.8 -0.4
C 0.8 0.4 -1.5
O 0.6 -1.0 -1.8
C -0.5 -0.5 0.2
C -0.0 -1.4 -0.6
O -0.1 -2.8 -0.6
C -1.2 -0.8 1.5
Br -0.0 -0.6 3.1
H 0.6 2.8 -0.0
H -0.2 2.1 1.4
H 1.4 1.5 1.0
H -1.1 1.2 -0.8
H 0.6 0.9 -2.5
H 1.8 0.6 -1.2
H 0.4 -3.2 -1.3
H -1.5 -1.8 1.5
H -2.0 -0.1 1.7

Changing bonds at start, saddle and product (Å; atoms numbered as listed): O4-H16 0.96, 1.17, 2.23; O4-C6 2.67, 1.48, 1.35; O7-H16 3.44, 1.41, 0.96